Isomers by computed energy, kJ/mol (electronic energies, gas phase; best shapes found; from a machine-learned potential)

CC(=O)C(C)(O)CN < CC(C)(O)C(=O)CN < C[C@@]1(O)C[C@@]1(O)CN
0, 15 ± 2, 108 ± 2

CC1=NCN1CO < C=NC/C(C)=N/O < C=NC/C(C)=N\O < CC1N2CON1C2 < CC12CN1CN2O
0, 79 ± 2, 84 ± 2, 189 ± 2, 208 ± 2

C=C1CCCSNC1 < C=CC(=C)CNSC < CSNCC1=CCC1 < C/C=C1/CC1NSC
0, 69 ± 2, 109 ± 2, 145 ± 2

C#CC(=S)C=S < C#CC(S)=C=S < C=C=C1SC1=S < C=C1C(=S)C1=S < C#CC1=C(S)S1 < S=C1C#CCS1
0, 15 ± 2, 16 ± 2, 59 ± 9, 113 ± 2, 129 ± 2

CC[C@H](C)SC(=O)[C@H](C)O < CC[C@@H](S)CC(=O)[C@H](C)O < CCC[C@H](S)C(=O)[C@H](C)O < CC[C@@H](S)/C=C(\O)[C@H](C)O < CC[C@@H]1C[C@H]([C@H](C)O)OS1 < CC[C@@H](S)C[C@]1(O)O[C@H]1C
0, 29 ± 3, 41 ± 3, 71 ± 3, 82 ± 3, 101 ± 3

C#COC1=CP(C)C1C < C#COC(/C=P/C)=C/C < C#COC(/C=P\C)=C\C
0, 23 ± 3, 30 ± 3